Calculated reactions (gas phase, electronic energies; closed-shell steps only)

C=CC(=[CH2:1])[CH2:2][S:3][CH2:4]Br>>Br[CH:4]=[S:3].C=CC([CH3:1])=[CH2:2]
broken C2-S3, C4-H5; formed C1-H5
activation energy 38.1 ± 0.6 kcal/mol

C=CC(=[CH2:1])[CH2:2][S:3][CH2:4][Br:5]>>C=CC([CH2:1][Br:5])=[CH2:2].[S:3]=[CH2:4]
broken C2-S3, C4-Br5; formed C1-Br5
activation energy 48.4 ± 0.6 kcal/mol

C=C(CS[CH2:3][Br:4])[CH:2]=[CH2:1]>>C=C1CS[CH2:3][CH:2]1[CH2:1][Br:4]
broken C3-Br4; formed C1-Br4, C2-C3
activation energy 52.4 ± 0.7 kcal/mol

Br[CH2:3]SCC(C=[CH2:1])=[CH2:2]>>Br[CH:3]1SC/C(=C/[CH3:1])[CH2:2]1
broken C3-H4; formed C1-H4, C2-C3
activation energy 61.8 ± 2.1 kcal/mol

C=CC(=C)[CH2:1][S:2][CH2:3][Br:4]>>C=CC(=C)[CH2:1][CH2:3][S:2][Br:4]
broken C1-S2, C3-Br4; formed C1-C3, S2-Br4
activation energy 69.8 ± 0.8 kcal/mol

CC/N=C1/CC[CH2:1][CH:2]1[OH:3]>>CC/N=C1/CC[CH:1]=[CH:2]1.[OH2:3]
broken C1-H4, C2-O3; formed O3-H4
activation energy 69.6 ± 0.6 kcal/mol

C[CH2:1]/N=C1/CCC[CH:2]1[OH:3]>>C/[CH:1]=N/C1=[CH:2]CCC1.[OH2:3]
broken C1-H4, C2-O3; formed O3-H4
activation energy 72.0 ± 0.6 kcal/mol

C[CH2:1]/N=C1/CCC[CH:2]1[OH:3]>>C/[CH:1]=N\C1=[CH:2]CCC1.[OH2:3]
broken C1-H4, C2-O3; formed O3-H4
activation energy 73.1 ± 0.6 kcal/mol

O[CH:3]1CCC/C1=N/[CH2:2][CH3:1]>>O[C:3]1=C(N=[CH2:2])CCC1.[CH4:1]
broken C1-C2, C3-H4; formed C1-H4
activation energy 83.5 ± 0.6 kcal/mol

CC[C:1](C1(F)OCCO1)([CH3:2])[F:3]>>CC[C:1](C1(F)OCCO1)=[CH2:2].[FH:3]
broken C1-F3, C2-H4; formed F3-H4
activation energy 60.5 ± 0.8 kcal/mol

C[CH2:1][C:2](C)(C1(F)OCCO1)[F:3]>>C/[CH:1]=[C:2](/C)C1(F)OCCO1.[FH:3]
broken C1-H4, C2-F3; formed F3-H4
activation energy 62.2 ± 0.8 kcal/mol

CCC(C)(F)[C:1]1(F)[O:2][CH2:3][CH2:4][O:5]1>>CCC(C)(F)[C:1](F)=[O:5].[O:2]=[CH:3][CH3:4]
broken C1-O2, C3-H6, C4-O5; formed C4-H6
activation energy 82.0 ± 0.8 kcal/mol

CCC(C)(F)[C:1]1(F)OC[CH2:3][O:2]1>>CC[C@@](C)(F)[C@@H:1](F)OC[CH:3]=[O:2]
broken C1-O2, C3-H4; formed C1-H4
activation energy 97.1 ± 0.8 kcal/mol

C[CH2:1][C:2](C)(F)[C:3]1(F)OC[CH2:5][O:4]1>>C/[CH:1]=[C:2](/C)F.F[C:3](OC[CH3:5])=[O:4]
broken C1-H6, C2-C3, O4-C5; formed C5-H6
activation energy 100.7 ± 0.8 kcal/mol

C(#C[CH:2]1C[CH2:3]1)C=[S:1]>>C1=C=[CH:2]C[CH2:3][S:1]C=1
broken C2-C3; formed S1-C3
activation energy 54.0 ± 2.1 kcal/mol

C(C=[S:1])#[C:2]C1C[CH2:3]1>>C(=C[SH:1])=[C:2]1[C@@H]2C[C@@H:3]21
broken C3-H4; formed S1-H4, C2-C3
activation energy 64.2 ± 0.5 kcal/mol

S=[CH:1]C#C[CH:2]1C[CH2:3]1>>S=[C:1]=C=C=[CH:2]C[CH3:3]
broken C1-H4, C2-C3; formed C3-H4
activation energy 73.0 ± 0.5 kcal/mol

O=C(OBr)C1[N:2]([CH3:1])[NH:3]1>>O=C(OBr)C([N:2]=[CH2:1])[NH2:3]
broken C1-H4, N2-N3; formed N3-H4
activation energy 59.5 ± 0.6 kcal/mol

CN1N[CH:1]1C(=[O:2])[O:3][Br:4]>>CN1[NH+]=[C:1]1C([OH:2])=[O:3].[Br-:4]
broken C1-H5, O3-Br4; formed O2-H5
activation energy 82.3 ± 0.6 kcal/mol

C=C/[C:1](C)=C1\N[SiH2:2]C1F>>C=C[C@H:1](C)C1=[NH+][SiH-:2][C@H]1F
broken Si2-H3; formed C1-H3
activation energy 60.3 ± 0.6 kcal/mol

Cl[CH2:2]/C=N\C#[N:1]>>Cl/[CH:2]=C/N=C=[NH:1]
broken C2-H3; formed N1-H3
activation energy 56.7 ± 0.4 kcal/mol

C(/N=C\[CH2:2][Cl:3])#[N:1]>>C(=NC=[CH2:2])=[N:1][Cl:3]
broken C2-Cl3; formed N1-Cl3
activation energy 65.3 ± 2.0 kcal/mol

O=NC(=O)[C:1]1=[N:2][O:3]C=C[O:4]1>>C(C=[O:4])=[O:3].O=NC(=O)[C:1]#[N:2]
broken C1-O4, N2-O3
activation energy 24.7 ± 2.1 kcal/mol

O=[N:1][C:2](=O)[C:3]1=NOC=CO1>>O=[N:1][C:3]1=NOC=CO1.[O+]#[C-:2]
broken N1-C2, C2-C3; formed N1-C3
activation energy 46.1 ± 2.2 kcal/mol

O=NC(=O)C1=N[O:1][CH:2]=[CH:3][O:4]1>>O=NC(=O)C(N=[O:1])=[O:4].[CH:2]#[CH:3]
broken O1-C2, C3-O4
activation energy 75.6 ± 2.1 kcal/mol